Computed reactions and their energies (electronic energies, gas phase; reactants and products apart; closed-shell steps only; from a machine-learned potential, ±3 kJ/mol)

From C=C/C=C/OC.FCCCl

| product | reaction energy (kJ/mol) | kind |
|---|---|---|
| COC/C=C\CC(Cl)CF | -69 | addition |
| COC/C=C\CC(F)CCl | -77 | addition |

From C=C1ONCC(Br)=C(C)C1Br

| product | reaction energy (kJ/mol) | kind |
|---|---|---|
| C=C1[C@H](Br)[C@@]2(C)ONC[C@@]12Br | -5 |  |
| CC1=C(Br)CN2O[C@]2(C)[C@@H]1Br | -35 |  |
| C=C=C(Br)/C(C)=C(/Br)CNO | 100 |  |

From FC[C@H]1CN=N[C@H]1F

| product | reaction energy (kJ/mol) | kind |
|---|---|---|
| C=C1CN=NC1F.F | 59 | loss of hydrogen fluoride |
| F.FCC1C=NN=C1 | 28 | loss of hydrogen fluoride |
| FC[C@H]1C=[NH+][N-][C@H]1F | 65 | [1,2] hydrogen shift |
| FCC1(F)CN=NC1 | -7 |  |